Lowest calculated barriers found (gas phase, no zero-point energy; products apart; closed-shell steps only)

Reactions of C=C/N=C(\CN)ON
1. NCC1(ON)CC=N1; barrier 169 ± 2 kJ/mol, reaction energy 45 ± 2 kJ/mol
2. NO[C-]1C[NH2+]CC=N1; barrier 217 ± 3 kJ/mol, reaction energy 214 ± 3 kJ/mol
3. C=CN[C]CN.N=O; barrier 327 ± 2 kJ/mol, reaction energy 283 ± 2 kJ/mol
Reactions of CC=C=C(N)C(N)O
1. CC=C=C(N)C=O.N; barrier 159 ± 2 kJ/mol, reaction energy 26 ± 2 kJ/mol
2. CC=C=[C-][NH3+].NC=O; barrier 206 ± 2 kJ/mol, reaction energy 240 ± 2 kJ/mol
3. CC=C=C(N)C=N.O; barrier 215 ± 2 kJ/mol, reaction energy 38 ± 2 kJ/mol
4. C/C=C\C(=N)C(N)O; barrier 233 ± 2 kJ/mol, reaction energy -72 ± 2 kJ/mol
5. CC=C=CN.NC=O; barrier 279 ± 2 kJ/mol, reaction energy 17 ± 2 kJ/mol
Reactions of C=C(N)C(O)(F)C=S
1. CC(=N)C(=O)C=S.F; barrier 156 ± 2 kJ/mol, reaction energy 38 ± 2 kJ/mol
2. C=C(N)C(=O)C=S.F; barrier 185 ± 2 kJ/mol, reaction energy 41 ± 2 kJ/mol
3. C=C(N)[C@@]1(F)O[C@@H]1S; barrier 197 ± 2 kJ/mol, reaction energy 60 ± 2 kJ/mol
4. N=C1CSCC1(O)F; barrier 274 ± 9 kJ/mol, reaction energy -80 ± 2 kJ/mol
5. C=C(N)C(=O)F.[C-]#[S+].[H][H]; barrier 372 ± 3 kJ/mol, reaction energy 218 ± 2 kJ/mol
Reactions of CC[C@@H](C)[C@H](C)C(=O)OC
1. C/C=C(/O)OC.C/C=C/C; barrier 292 ± 2 kJ/mol, reaction energy 212 ± 2 kJ/mol
2. CCC(C)/C(C)=C(/O)OC; barrier 332 ± 2 kJ/mol, reaction energy 117 ± 2 kJ/mol
3. CCC(C)/C(C)=C(\O)OC; barrier 334 ± 2 kJ/mol, reaction energy 120 ± 2 kJ/mol
Reactions of BC(C)(C#CC#C)CN
1. BC(C)=C=CC#C.C=N; barrier 172 ± 3 kJ/mol, reaction energy 81 ± 3 kJ/mol
2. C=C=C=C1BC1(C)CN; barrier 278 ± 3 kJ/mol, reaction energy 42 ± 3 kJ/mol
3. BC1=C(C)CNC1C#C; barrier 350 ± 9 kJ/mol, reaction energy -113 ± 3 kJ/mol
4. BC(C)C#CC#C.C=N; barrier 409 ± 3 kJ/mol, reaction energy 95 ± 3 kJ/mol
Reactions of CC#COC1=C(C)C(=O)OC1
1. C=C1C(=O)OC/C1=[O+]/[C-]=C/C; barrier 213 ± 2 kJ/mol, reaction energy 153 ± 9 kJ/mol
2. CC#COC(C=O)C(C)=C=O; barrier 273 ± 2 kJ/mol, reaction energy 129 ± 2 kJ/mol